Computed reactions and their energies (electronic energies, gas phase; products apart; closed-shell steps only; ±0.6 kcal/mol)

Reactant: C=C(C)CC(=O)/N=C/C#N
Product: C=C(C)CC(C#N)N=C=O
Reaction energy: -14 kcal/mol

Reactant: N/C=N\C(=O)CC1CC1
Product: N=C/N=C(\O)CC1CC1
Reaction energy: 7 kcal/mol

Reactant: N/C=N\C(=O)CC1CC1
Product: [NH2+]=CN/C([O-])=C\C1CC1
Reaction energy: 27 kcal/mol

Reactant: N/C=N\C(=O)CC1CC1
Product: C=CCCC(N)N=C=O
Reaction energy: -3 kcal/mol

Reactant: N/C=N\C(=O)CC1CC1
Product: C1=CC1.C=C(O)/N=C\N
Reaction energy: 70 kcal/mol

Reactant: N/C=N\C(=O)CC1CC1
Product: N=CNC(=O)CC1CC1
Reaction energy: 2 kcal/mol

Reactant: CO/C=N\C(C)=O
Product: CO/C(C)=N\C=O
Reaction energy: 1 kcal/mol

Reactant: CO/C=N\C(C)=O
Product: CC1(O)COC=N1
Reaction energy: -8 kcal/mol